Calculated reactions, lowest barriers found (gas phase, electronic energies; relative to separate molecules; closed-shell steps only; ±0.6 kcal/mol)

From N#C/C=C/OC(F)(F)F.c1c[nH]cn1
1. N#CCC(OC(F)(F)F)n1ccnc1; ΔE -20 kcal/mol   barrier 57 kcal/mol  (addition)

* * *

From C=CC#N.c1ccoc1
1. C=CC1=N[C@H]2C=C[C@@H]1O2; ΔE 12 kcal/mol   barrier 35 kcal/mol  ([4+2] cycloaddition)
2. C1=CC[C@H]2OC=C[C@H]2N=1; ΔE 28 kcal/mol   barrier 38 kcal/mol  ([4+2] cycloaddition)
3. C1=CC[C@H]2C=CO[C@H]2N=1; ΔE 29 kcal/mol   barrier 48 kcal/mol  ([4+2] cycloaddition)
4. N#C/C=C\C1C=CCO1; ΔE -5 kcal/mol   barrier 50 kcal/mol  (addition)
5. C=C(C#N)C1C=CCO1; ΔE -5 kcal/mol   barrier 54 kcal/mol  (addition)
6. N=C=CCc1ccco1; ΔE -1 kcal/mol   barrier 57 kcal/mol  (addition)
7. C=C=C=NC1C=COC1; ΔE 38 kcal/mol   barrier 61 kcal/mol  (addition)
8. N=C=CCc1ccoc1; ΔE 1 kcal/mol   barrier 64 kcal/mol  (addition)

* * *

From N#C/C=C/CC#N.O=CO
1. N#CCCC(C#N)OC=O; ΔE -10 kcal/mol   barrier 46 kcal/mol  (addition)